Substituent effects on [R]COS(C)(=O)=O, computed (gas phase, electronic energies; closed-shell steps only; lowest routes found)

R = propynyl: CC#CCOS(C)(=O)=O → CC#CC1OS1(C)(=O)O

R,barrier / kJ/mol,reaction energy / kJ/mol
methoxycarbonyl,301 ± 3,268 ± 3
propynyl,306 ± 3,245 ± 3
fluoromethyl,310 ± 2,255 ± 5
silyl,314 ± 2,240 ± 2
propargyl,330 ± 3,285 ± 4
H,336 ± 2,286 ± 3
aminomethyl,336 ± 2,243 ± 2